Addition, calculated (gas phase, no zero-point energy; relative to separate molecules; closed-shell steps only; from a machine-learned potential)

(barrier; kcal/mol)
BrCC1=NC1.COC#CNO>>COC(=C=NO)C1(CBr)CN1  6.1 ± 0.8
CNP(N)CBr.O=C1COOC1>>CN(P(N)CBr)C1(O)COOC1  37.5 ± 0.9
C/C=C1/CN1S.NC1NSC1=S>>C[C@H](N[C@H]1NSC1=S)[C@H]1CN1S  62.7 ± 0.8
C/C(C=O)=C/O.C=C(F)N(N)S>>C=C(C=O)[C@H](O)[C@](C)(F)N(N)S  42.1 ± 0.8
C#C/C(C)=C\Cl.C=NC1C=N1>>C#C[C@](C)(CCl)[C@@H]1N=C1N=C  38.0 ± 0.8
C=CC1NO1.CCN1C=NC1>>CCN1C=N[C@H]1CC[C@H]1NO1  37.9 ± 0.8
S=C1CCO1.S=C=CC(=S)Br>>S=C(Br)C#CSC1(S)CCO1  31.3 ± 0.9
C=CC(P)CBr.CC1CC=C1F>>CC1=C(F)[C@H](CC[C@H](P)CBr)C1  33.7 ± 0.8
N/C(S)=C1/CO1.OC1CNP1>>N[C@](S)([C@@H]1CO1)N1C[C@H](O)P1  41.6 ± 0.8
C=C(NC)NC.NC1=CCP1N>>CNC(C)(NC)C1CP(N)C1=N  25.6 ± 0.9
O=c1occoc1=O.S=NC1CN1>>O=C1OC=COC1(O)N([S-])C1=[NH+]C1  30.7 ± 2.2
ClC1=CSC1.NC/C(S)=C\Cl>>NCC(=S)C(Cl)C1(Cl)CSC1  22.4 ± 0.8
CC(N)SCO.N=C=C1NCO1>>C[C@H](N)S[C@H](O)[C@]1(C=N)NCO1  33.4 ± 2.2
C=C1SC12CN2.N/N=C(/O)S>>C[C@]1([C@](O)(S)N=N)S[C@@]12CN2  29.7 ± 0.8
OC(O)=CF.PC=C=C1NN1>>OC(O)(CF)C1(C#CP)NN1  30.9 ± 0.8
S=C1CCO1.S=C=CC(=S)Br>>S=C(Br)/C=C(\S)SC1=CCO1  18.7 ± 0.8
C=C(S)CC.CC(F)(F)C#N>>CCC(S)CCC(F)(F)C#N  88.6 ± 0.8
C#CC1COC1.CC=C=CCCl>>C=C(C(C)C#CCCl)C1COC1  35.3 ± 0.8
B[C@H]1[C@@H]2C[C@H]12.C/C=C(\C)N=N>>C[C@H](B[C@H]1[C@@H]2C[C@H]12)[C@H](C)N=N  2.4 ± 0.8
C=NCCS.[C]1C=P[SiH2]O1>>C=NCCSC1C=P[SiH2]O1  -0.6 ± 2.1
C=CC(S)CO.C=CNP1=CN=NC=1>>CC(C/C=C(\S)CO)NP1=CN=NC=1  36.9 ± 1.0
B1C=COC1.CCC=C=N>>CC[C@H](C#N)[C@H]1CBCO1  19.6 ± 0.7
C=CC(S)CO.C=CNP1=CN=NC=1>>CC(C/C=C(/S)CO)NP1=CN=NC=1  39.4 ± 1.0
C/C(C=O)=C/O.C=C(F)N(N)S>>C/C(=C/O)C(O)/C=C(/F)N(N)S  35.6 ± 0.8
OC(O)=CF.PC=C=C1NN1>>OC(O)(CF)C(C=P)=C1NN1  26.0 ± 0.8